Calculated reactions (gas phase, electronic energies; relative to the pair in contact; closed-shell steps only; machine-learned potential, ±0.6 kcal/mol)

N[CH2:1][C:2](=O)O.[Cl-:3]>>N[CH2:1][Cl:3].O=[C-:2]O
broken C1–C2; formed C1–Cl3
barrier 73 kcal/mol

O=[C:2](O)[CH2:1][NH2:3].[Cl-:4]>>[O-][C:2](O)([CH2:1][Cl:4])[NH2:3]
broken C1–N3; formed C1–Cl4, C2–N3
barrier 85 kcal/mol


C[C:2]#[O+].OC(Cc1cccs1)=[O:1]>>C[C:2](=O)[O:1]C(=[OH+])Cc1cccs1
formed O1–C2
barrier 7 kcal/mol

C[C:5]#[O+].O=[C:2]([CH2:1]c1ccc[s:4]1)[OH:3]>>C[C:5](=O)[s+:4]1cccc1[CH:1]=[C:2]=O.[OH2:3]
broken C1–H6, C2–O3; formed O3–H6, S4–C5
barrier 79 kcal/mol


C[C:1](O)=[O:2].[N+](=[N-:3])=[N-:4]>>C[C:1]1(O)[O:2][N:3]=N[N-:4]1
formed C1–N4, O2–N3
barrier 35 kcal/mol

CC(=[O:1])[OH:2].[N-]=[N+:4]=[N-:3]>>CC([O:1][NH-:3])=[O:2].N#[N:4]
broken O2–H5, N3–N4; formed O1–N3, H5–N3
barrier 44 kcal/mol

C([CH3:1])(=[O:2])[OH:3].[N-]=[N+]=[N-:4]>>C(=[CH2:1])([OH:2])[O-:3].[N-]=[N+]=[NH:4]
broken C1–H5, O3–H6; formed O2–H5, H6–N4
barrier 51 kcal/mol


CC([CH2:1][C:2](=O)[OH:3])=[O:4].[Br-]>>CC(=[CH2:1])[OH:4].O=[C:2]=[O:3].[Br-]
broken C1–C2, O3–H5; formed O4–H5
barrier 36 kcal/mol

CC(=O)[CH2:1][C:2](=O)[OH:3].[Br-]>>CC(=O)[CH3:1].O=[C:2]=[O:3].[Br-]
broken C1–C2, O3–H4; formed C1–H4
barrier 58 kcal/mol


C[C:2]#[O+:3].O=C(O)CCC[OH:1]>>C[C:2]([O:1]CCCC(=O)O)=[OH+:3]
broken O1–H4; formed O1–C2, H4–O3
barrier 29 kcal/mol


O=[C:2]([CH2:1]c1cccs1)[OH:3].[Cl-]>>O=[C:2]=[O:3].[Cl-].c1csc([CH3:1])c1
broken C1–C2, O3–H4; formed C1–H4
barrier 53 kcal/mol

O=C(O)C[c:1]1ccc[s:2]1.[Cl-:3]>>O=C(O)C/[C:1](=C\C=C/[S-:2])[Cl:3]
broken C1–S2; formed C1–Cl3
barrier 76 kcal/mol

O=C(O)Cc1c[cH:1][cH:2][s:3]1.[Cl-:4]>>O=C(O)C/C(=C/[C:1]#[CH:2])[S-:3].[ClH:4]
broken C1–H5, C2–S3; formed H5–Cl4
barrier 83 kcal/mol

O=C(O)[CH2:1][c:2]1cccs1.[Cl-:3]>>[O-]C(O)=[CH2:1].c1cs[c:2]([Cl:3])c1
broken C1–C2; formed C2–Cl3
barrier 88 kcal/mol